Easiest reactions found, calculated (electronic energies, gas phase; reactants and products apart; machine-learned potential)

From C=C1CSSC1.CCC[C-]1[S+]2OC12Cl

| product | reaction energy (kJ/mol) | barrier (kJ/mol) | kind |
|---|---|---|---|
| CCC/C(=C(/[O-])Cl)[S+]1CC12CSSC2 | -106 ± 4 | 18 ± 4 |  |
| CC/C=C1\SOC1(Cl)C1(C)CSSC1 | -120 ± 4 | 158 ± 4 |  |

* * *

From C[C@@]12C[C@]1(F)NO[C@]2(N)O

| product | reaction energy (kJ/mol) | barrier (kJ/mol) | kind |
|---|---|---|---|
| C[C@@]1(C(N)=O)C[C@]1(F)NO | -63 ± 3 | 118 ± 3 |  |
| C[C@@]12C[C@]1(F)NOC2=O.N | -1 ± 3 | 155 ± 3 | loss of ammonia |
| C[C@@]1(C(=N)O)C[C@]1(F)NO | 8 ± 3 | 194 ± 3 |  |
| C[C@@]12C[C@]1(F)NOC2=N.O | 39 ± 3 | 208 ± 3 | loss of water |
| C[C@@]12CC1=NO[C@]2(N)O.F | 158 ± 3 | 311 ± 3 | loss of hydrogen fluoride |
| C[C@@]12C=C1NO[C@]2(N)O.F | 251 ± 3 | 391 ± 3 | loss of hydrogen fluoride |

* * *

From CC1OBSS1

| product | reaction energy (kJ/mol) | barrier (kJ/mol) | kind |
|---|---|---|---|
| C/C=[O+]/[BH-]1SS1 | 138 ± 2 | 165 ± 2 | [1,3] shift of a group |
| C=COBSS | 94 ± 2 | 218 ± 2 |  |

* * *

From CO/C(=C/S)CC=N

| product | reaction energy (kJ/mol) | barrier (kJ/mol) | kind |
|---|---|---|---|
| CO/C(=C/[S-])CC=[NH2+] | 53 ± 2 | 55 ± 2 | [1,6] hydrogen shift |

* * *

From C[NH+]1[BH-]2C1CC2(C)O

| product | reaction energy (kJ/mol) | barrier (kJ/mol) | kind |
|---|---|---|---|
| C[NH+]1CCC2(C)O[BH-]12 | -138 ± 2 | 196 ± 2 |  |
| C[N+]1=CCC(C)(O)[BH2-]1 | -98 ± 2 | 227 ± 3 |  |
| CNB1CCC1(C)O | -141 ± 2 | 227 ± 3 |  |
| CC(=O)[BH-]1C(C)[NH+]1C | -93 ± 2 | 295 ± 2 |  |

* * *

From B1CSNP1.CCCC(C)S

| product | reaction energy (kJ/mol) | barrier (kJ/mol) | kind |
|---|---|---|---|
| C[C@@H](S)C[C@H](C)B1CSNP1.[H][H] | 16 ± 3 | 135 ± 3 |  |

* * *

From C=COC#CNN

| product | reaction energy (kJ/mol) | barrier (kJ/mol) | kind |
|---|---|---|---|
| NNC1=[C-][O+]=CC1 | 59 ± 2 | 162 ± 2 | ring closure (ring of 5) |
| C=CO/C=[C-]/[NH+]=N | 25 ± 2 | 195 ± 2 | [1,4] hydrogen shift |
| CC1OC1=C=NN | -42 ± 2 | 247 ± 2 |  |

* * *

From OCN1CCOC1

| product | reaction energy (kJ/mol) | barrier (kJ/mol) | kind |
|---|---|---|---|
| C1COCN1.C=O | 82 ± 2 | 190 ± 2 | loss of formaldehyde |
| C=NCOCCO | 56 ± 2 | 353 ± 2 |  |
| OC[NH+]1C[CH-]OC1 | 316 ± 2 | 361 ± 2 | hydrogen shift |
| CCN(C=O)CO | -88 ± 2 | 363 ± 9 |  |
| C=CN(CO)CO | 18 ± 2 | 375 ± 2 |  |